Computed reactions, easiest found (gas phase, no zero-point energy; products apart; ±0.7 kcal/mol)

Start: N=C(F)/C=C(\F)C1CCC1

| product | reaction energy (kcal/mol) | barrier (kcal/mol) |
|---|---|---|
| F.N#C/C=C(\F)C1CCC1 | +3 | 52 |
| F.N=C=C=C(F)C1CCC1 | +41 | 64 |
| N/C(F)=C\C(F)=C1CCC1 | +7 | 65 |
| NC(F)=C=C(F)C1CCC1 | +27 | 72 |